Computed reactions, easiest found (gas phase, no zero-point energy; reactants and products apart; from a machine-learned potential, ±0.6 kcal/mol)

Start: CP(C)CCl

| product | barrier (kcal/mol) | reaction energy (kcal/mol) | kind |
|---|---|---|---|
| C=P(C)(C)Cl | 44 | 3 | [1,2] shift of a group |
| CCP(C)Cl | 63 | -17 |  |
| C=PC.CCl | 96 | 31 | loss of chloromethane |

Start: C=C(C)CCl.C=CO

| product | barrier (kcal/mol) | reaction energy (kcal/mol) | kind |
|---|---|---|---|
| CC(C)(CCl)CC=O | 28 | -33 | addition |
| CC(CCl)CCC=O | 30 | -31 | addition |
| C/C(=C\Cl)CC(C)O | 38 | -25 | addition |
| C=C(CCl)CC(C)O | 39 | -23 | addition |
| C=C(CCl)CCCO | 39 | -18 | addition |

Start: C=C(F)N(C)O.C=NC#CC#N

| product | barrier (kcal/mol) | reaction energy (kcal/mol) | kind |
|---|---|---|---|
| C=C(F)N(C)OCN=C=CC#N | 35 | -31 | addition |
| C=NC#CC(=N)ON(C)C(=C)F | 52 | -6 | addition |